Isomers, calculated energies in kcal/mol (gas phase, electronic energies; best shapes found; ±0.6 kcal/mol)

C[Si@@](N)(O)[C@@H](P)CNN < NNC[C@H](P)C[Si@H](N)O < NNC[C@H](P)[Si@H](N)CO
0, 13, 54

CN[C@@]1(C)SC[C@@H]1N < CN[C@](C)(N)[C@H]1CS1 < C=C(S)C(C)(N)NC < CNC(C)(N)/C=C/S < CNC(C)(N)C1[CH-][SH+]1
0, 1, 5, 6, 63

C=NC(Cl)(OC)O[SiH3] < C/C(OCl)=[N+](/C)[SiH2][O-] < C=NC(C)(O[SiH3])OCl
0, 22, 30

C[C@H]1C[C@]12O[C@H]2O ≈ C[C@H]1C[C@]12O[C@@H]2O < CC1=C(C(O)O)C1
0, 0, 2

N=C(C#CCl)CO < NC(C#CCl)C=O < NC1=C=C(Cl)OC1 < NC1(C#CCl)CO1
0, 2, 6, 18

C=C(C)C(/C=C/N)=[NH+]/[O-] < C=C(C)C(=C=CN)NO < C#C/C(NO)=C(/C)CN < CC(C)=C1/C(=C/N)N1O
0, 24, 30, 37